Computed reactions, easiest found (gas phase, no zero-point energy; relative to separate molecules; ±3 kJ/mol)

# C=CN1OC1O.O/N=C(\O)Br
  [O-]/[N+](C/C=N/C(O)O)=C(\O)Br   barrier 46 kJ/mol; energy change -227 kJ/mol
  C[C@@H](N1O[C@@H]1O)[C@](O)(Br)N=O   barrier 164 kJ/mol; energy change -46 kJ/mol